Calculated reaction energies (electronic energies, gas phase; from a machine-learned potential)

reactant: CC1=C[CH2:1][BH:2]O1
product: CC1=[O+][BH2-:2][CH:1]=C1
bonds: broken C1–H3; formed B2–H3
reaction energy: 22.5 ± 0.4 kcal/mol

reactant: CC1=[CH:1][CH2:2]BO1
product: CC1=[O+][BH-]=[CH:2][CH2:1]1
bonds: broken C2–H3; formed C1–H3
reaction energy: 38.2 ± 0.4 kcal/mol

reactant: B1CC=[C:2]([CH3:1])[O:3]1
product: B(CC=[C:2]=[CH2:1])[OH:3]
bonds: broken C1–H4, C2–O3; formed O3–H4
reaction energy: 24.5 ± 0.4 kcal/mol

reactant: CC1=[CH:1]C[BH:2]O1
product: C[C-]1O[B+:2]C[CH2:1]1
bonds: broken B2–H3; formed C1–H3
reaction energy: 74.5 ± 2.0 kcal/mol